Loss of acetaldehyde, calculated (gas phase, electronic energies; products apart; closed-shell steps only; ±0.5 kcal/mol)

reaction energy, barrier in kcal/mol
CC(=O)OC([SiH3])CO → CC=O.OCC1O[SiH2]1: +26, 69
CC(=O)OC(C)[N+](=O)[O-] → CC(=O)ON=O.CC=O: +18, 43
C[C@@H](O)[C@@H]1C/C1=C/Cl → CC=O.ClC=C1CC1: +16, 89
C#CCC(C)OC(C)=O → C=C=CC(C)=O.CC=O: +24, 64
CC(=O)OC(C)N → CC(N)=O.CC=O: +15, 51
CC(=O)OC(C)Cl → CC(=O)Cl.CC=O: +20, 42